Loss of ethane: 12 computed examples (electronic energies, gas phase; products apart; closed-shell steps only; machine-learned potential)

barrier, reaction energy in eV
CCC/C(OC)=C(\O)OC>>C=C(OC)C(=O)OC.CC  2.58 ± 0.02  -0.42 ± 0.02
CC[C@](C)(S)[C@@H](N)NC>>CC.CNC(N)C(C)=S  3.32 ± 0.03  +0.78 ± 0.03
CCC1(C)CNC(C#CF)=N1>>CC.CC1=NC(C#CF)=NC1  3.35 ± 0.03  +0.69 ± 0.03
CCC(C)(S)C(C)(C)OCl>>CC.CC(=S)C(C)(C)OCl  3.45 ± 0.03  +0.69 ± 0.03
CCC(O)(OC)P1CC1>>CC.COC(=O)P1CC1  3.53 ± 0.03  -0.23 ± 0.03
CCC1(NC)CC=NCC1>>C/N=C1\CC=NCC1.CC  3.54 ± 0.09  +0.65 ± 0.03
CCC1OCCC(F)=C1C>>CC.CC1=COCC=C1F  3.71 ± 0.03  +1.09 ± 0.03
CCC(C)(O)C(C)(C=S)C=S>>CC.CC(=O)C(C)(C=S)C=S  3.72 ± 0.03  +0.44 ± 0.03
CCC(F)(CCl)PS>>CC.F/C(CCl)=P/S  4.01 ± 0.02  +1.09 ± 0.02
CCC1(NC)CC=NCC1>>CC.CNC1=CCN=CC1  4.48 ± 0.03  +0.65 ± 0.03
CCC(NC)C(CO)CO>>C/N=C/C(CO)CO.CC  4.65 ± 0.03  +0.69 ± 0.03
CC/C(N)=C(/O)NC>>CC.CNC(O)=C=N  5.28 ± 0.03  +1.75 ± 0.02